Isomers by computed energy, kcal/mol (gas phase, electronic energies; best shapes found; from a machine-learned potential)

C=CC(C)(C)CC(S)B=O  0.0
CC1(C)CCSB2OC2C1  7.4 ± 0.7
CC1(C)C[C@@H](S)B2O[C@@H]2C1  27.6 ± 0.7
CC1(C)CC2[SH+]C(C1)B2[O-]  33.4 ± 0.8
CC1(C)C[CH-][O+]=BC(S)C1  77.8 ± 2.1
CC1(C)CC(S)=[B-]2[OH+]C2C1  83.3 ± 0.7

S=C(Br)C1=NCN=CN1  0.0
S=C(Br)C1=NC=NCN1  3.7 ± 0.6
S=C(Br)C1=NCNC=N1  6.7 ± 0.6
S=C(Br)C1=NCN2CN12  49.6 ± 0.6

CC1CC(N(C)C)=NO1  0.0
CN(C)C1=NOCCC1  6.0 ± 0.6
C=CC/C(=N\O)N(C)C  14.7 ± 0.6
C[C@@H]1C[C@@]1(N=O)N(C)C  38.0 ± 0.6

c1csc(C2=NNCC2)c1  0.0
c1csc(C2CCN=N2)c1  8.4 ± 0.7
C1=CS/C(=C2\CCN=N2)C1  20.0 ± 0.7
c1csc(C2=[NH+][N-]CC2)c1  23.6 ± 0.7
C1=C(c2cccs2)[N-][NH2+]C1  39.9 ± 0.7
S=CC=C=CC1=NNCC1  49.2 ± 0.7

C=CC/C(CCl)=N/O  0.0
C=C/C=C(\CCl)NO  8.4 ± 0.6
C[C@@H]1C[C@@]1(CCl)N=O  16.8 ± 0.6
C=CCC(CCl)N=O  17.5 ± 0.6

O=C=NCCC#CC(=O)Cl  0.0
C=C1C(C(=O)Cl)=C([O-])[N+]1=C  10.9 ± 0.8
C=C=C(C(=O)Cl)C(=O)N=C  13.0 ± 0.7
C#C/C(C(=O)Cl)=C(\O)N=C  19.9 ± 0.7
C#C/C(C(=O)N=C)=C(\O)Cl  26.8 ± 0.7
C#C/C(C(=O)Cl)=C(/[O-])[NH+]=C  29.4 ± 0.8
C=C=C=C(Cl)OCN=C=O  31.4 ± 0.7

C=C(C)C1=NNCC1  0.0
CC(C)=C1CCN=N1  2.4 ± 0.6
C=C(C)C1CCN=N1  8.6 ± 0.6
C=C(C)[C-]1CCN=[NH+]1  22.4 ± 0.6
CC1=C2CCNN2C1  38.6 ± 0.6
C=[NH+][N-]C(=C)C(=C)C  41.9 ± 0.6

CC(=O)CC1=NOCCC1  0.0
C=CC/C(CC(C)=O)=N\O  8.8 ± 0.7
CC(=O)C[C@@]1(N=O)C[C@@H]1C  26.4 ± 0.7

NPC1(O)CNC=NS1  0.0
NPC(=O)CN/C=N\S  12.3 ± 0.6
NPC(=O)CN/C=[NH+]\[S-]  13.0 ± 0.6
N/P=C(\O)CN/C=N\S  16.9 ± 0.6
C=N/C=N\SC(O)PN  26.6 ± 0.6

BrC1=NNCC1  0.0
BrC1CCN=N1  1.2 ± 0.4
BrC1C[CH-][NH+]=N1  16.4 ± 0.5
BrC1=[NH+][N-]CC1  25.6 ± 0.4
C=[NH+][N-]C(=C)Br  32.4 ± 0.4
BrC1=CC[NH2+][N-]1  38.0 ± 0.4
Br[C@@]12C[C@@H]1NN2  46.0 ± 0.4